Calculated barriers for different R in [R]CP(C)(C)=O ([1,3] hydrogen shift) (gas phase, electronic energies; closed-shell steps only; lowest routes found; from a machine-learned potential)

R = fluoromethyl: CP(C)(=O)CCF → C=P(C)(O)CCF

barrier, reaction energy (kcal/mol)
- methyl  57.2 ± 0.4  +36.4 ± 0.4
- formyl  57.4 ± 0.5  +36.1 ± 0.5
- H  57.5 ± 0.4  +36.6 ± 0.4
- phenyl  57.5 ± 0.8  +37.6 ± 0.8
- hydroxy  57.6 ± 0.4  +36.0 ± 0.4
- isopropyl  57.6 ± 0.6  +36.8 ± 0.6
- dimethylphosphino  57.7 ± 0.6  +38.0 ± 0.6
- 4-fluorophenyl  57.7 ± 0.8  +36.7 ± 0.8
- silyl  57.8 ± 0.4  +36.3 ± 0.4
- 4-(trifluoromethyl)phenyl  58.1 ± 1.1  +36.7 ± 1.1
- trifluoromethyl  58.4 ± 0.6  +37.0 ± 0.6
- cyanomethyl  58.4 ± 0.6  +37.0 ± 0.6
- methoxy  58.5 ± 0.5  +37.0 ± 0.5
- methoxycarbonyl  58.5 ± 0.6  +36.9 ± 0.6
- 2-hydroxyethyl  58.6 ± 0.6  +39.3 ± 0.6
- fluoro  58.6 ± 0.4  +37.5 ± 0.4
- vinyl  58.7 ± 0.5  +36.6 ± 0.5
- fluoromethyl  58.7 ± 0.5  +36.9 ± 0.5
- bromo  58.8 ± 0.4  +38.0 ± 0.4
- mercapto  58.8 ± 0.4  +36.5 ± 0.4
- ethynyl  58.9 ± 0.5  +38.2 ± 0.5
- chloro  58.9 ± 0.4  +38.1 ± 0.4
- difluoromethyl  59.0 ± 0.6  +36.6 ± 0.6
- 2-furyl  59.2 ± 0.7  +37.8 ± 0.7
- aminomethyl  59.3 ± 0.5  +36.2 ± 0.5
- carboxymethyl  59.3 ± 0.6  +38.7 ± 0.6
- acetamido  59.5 ± 0.6  +37.1 ± 0.6
- cyano  59.6 ± 0.5  +38.2 ± 0.5
- dihydroxyboryl  59.8 ± 0.6  +41.0 ± 0.6
- methoxymethyl  60.2 ± 0.6  +38.0 ± 0.6
- carboxy  60.3 ± 0.6  +38.1 ± 0.6
- methylsulfonyl  61.6 ± 0.6  +38.0 ± 0.6
- hydroxymethyl  62.1 ± 0.5  +39.9 ± 0.5